Calculated reaction path (electronic energies, gas phase; from a machine-learned potential, ±0.03 eV)

C[C@@H](N)[C@](C)(O)/C(N)=C\CF → C[C@@H](N)[C@](C)(O)C(=N)CCF ([1,3] hydrogen shift)

Reactant (Å):
C 2.106 -0.247 -0.729
C 1.324 -0.760 0.472
N 1.768 -0.167 1.739
C -0.200 -0.607 0.262
C -0.976 -1.130 1.469
O -0.465 -1.450 -0.846
C -0.597 0.838 -0.018
N -0.199 1.722 0.980
C -1.256 1.299 -1.100
C -1.688 0.543 -2.304
F -2.721 -0.383 -1.997
H 3.166 -0.464 -0.600
H 1.763 -0.713 -1.651
H 1.986 0.834 -0.820
H 1.464 -1.839 0.554
H 2.095 0.778 1.574
H 2.556 -0.689 2.094
H -0.725 -2.181 1.608
H -0.734 -0.601 2.385
H -2.046 -1.046 1.278
H -1.416 -1.462 -1.000
H -0.070 1.320 1.893
H -0.695 2.598 0.995
H -1.522 2.350 -1.086
H -0.894 -0.042 -2.754
H -2.113 1.220 -3.041

Transition state (Å), 2.49 eV above it:
C 2.044 -0.542 -0.750
C 1.281 -0.897 0.517
N 1.792 -0.176 1.690
C -0.239 -0.666 0.349
C -1.000 -1.133 1.589
O -0.598 -1.457 -0.766
C -0.559 0.792 0.116
N -0.148 1.767 0.881
C -1.402 1.433 -0.890
C -1.462 0.999 -2.302
F -2.330 -0.126 -2.478
H 3.098 -0.791 -0.631
H 1.648 -1.079 -1.608
H 1.969 0.530 -0.949
H 1.376 -1.969 0.699
H 2.365 0.602 1.392
H 2.385 -0.776 2.245
H -0.841 -2.206 1.702
H -0.653 -0.622 2.483
H -2.067 -0.955 1.462
H -1.443 -1.165 -1.128
H 0.204 1.561 1.816
H -0.755 2.490 0.010
H -2.382 1.652 -0.466
H -0.495 0.682 -2.686
H -1.876 1.777 -2.938

Product (Å), at -0.04 eV:
C 2.276 -0.426 -0.561
C 1.353 -0.862 0.565
N 1.813 -0.261 1.821
C -0.127 -0.527 0.289
C -1.003 -0.994 1.450
O -0.406 -1.307 -0.867
C -0.408 0.960 0.039
N 0.286 1.921 0.508
C -1.661 1.350 -0.722
C -1.710 1.029 -2.206
F -2.356 -0.199 -2.419
H 3.276 -0.828 -0.394
H 1.912 -0.804 -1.513
H 2.349 0.658 -0.615
H 1.368 -1.957 0.604
H 2.811 -0.396 1.911
H 1.384 -0.710 2.619
H -0.800 -2.044 1.660
H -0.828 -0.398 2.345
H -2.058 -0.901 1.189
H -1.317 -1.185 -1.150
H 1.064 1.548 1.054
H -1.740 2.428 -0.597
H -2.548 0.906 -0.263
H -0.720 0.953 -2.649
H -2.298 1.772 -2.740

Bond lengths, start to saddle to product (Å; atoms in order): N8–H23 1.01, 1.28, 2.36; C9–H23 2.53, 1.53, 1.09